Calculated reaction energies (gas phase, no zero-point energy; products apart; closed-shell steps only; machine-learned potential, ±0.8 kcal/mol)

O=C1NCC2C=CCC(F)=C12
  [O-]C1=C2[C@@H](C=CC[C@H]2F)C=[NH+]1   ΔE 32.0 kcal/mol
  F.O=C1NCC2C=CC=C=C12   ΔE 53.8 kcal/mol